Calculated barriers (electronic energies, gas phase; relative to separate molecules; ±0.7 kcal/mol)

# C#N.CP(C)COP(=O)(O)O

| product | barrier (kcal/mol) | kind |
|---|---|---|
| CP(C)COP(=O)(O)OC=N | 18.1 | addition |
| CP1CN=CP(O)(O)(O)OC1 | 103.4 |  |

# C#N.O=P(O)(O)OCBr

| product | barrier (kcal/mol) | kind |
|---|---|---|
| N=COP(=O)(O)OCBr | 19.4 | addition |
| O=CN=P(O)(O)OCBr | 41.0 |  |

# C=C(C)COP(=O)(O)O.F

| product | barrier (kcal/mol) | kind |
|---|---|---|
| CC(C)(F)COP(=O)(O)O | 44.8 | addition |
| CC(CF)COP(=O)(O)O | 53.3 | addition |

# BO.Nc1ccc(COP(=O)(O)O)cc1

| product | barrier (kcal/mol) | kind |
|---|---|---|
| BOP(O)(O)(O)OCc1ccc(N)cc1 | 18.2 | addition |
| BOC1CC(COP(=O)(O)O)=CC=C1N | 63.9 | addition |